Addition: 6 computed examples (electronic energies, gas phase; relative to separate molecules; closed-shell steps only; machine-learned potential)

reaction energy in kcal/mol
O/C=C1/CCN1.[SiH3]CN1CN1 | O[CH-]C1CC[NH+]1[SiH2]CN1CN1 | +40.0 ± 2.2
C=CC(=S)CC.Cc1nccn1O | C=CC(S)(CC)On1ccnc1C | -10.8 ± 0.9
CN(F)C(=O)F.CNN/C=N/O | CNN/C=N/OC(O)(F)N(C)F | -4.8 ± 0.8
BC1COC1.Br[BH-]1C=[O+]CC1 | BC1C[O+]([B-]2(Br)CCOC2)C1 | -37.0 ± 0.8
CC/C=C\Cl.O=C1SC12CC2 | C/C=C/[C@H](Cl)[C@@]1(O)SC12CC2 | -19.7 ± 0.8
BN=C=O.CC1N=CSN1 | BNC(=O)N1SC=NC1C | -22.3 ± 0.7